Calculated reactions, lowest barriers found (gas phase, no zero-point energy; products apart; closed-shell steps only)

reaction, barrier, reaction energy (kcal/mol)
C=CPC(C)CCS>>C=CCCS.CC=P  50.2 ± 0.6  24.4 ± 0.6
C=CPC(C)CCS>>CC(CCS)P1CC1  53.4 ± 2.1  -4.7 ± 0.6
C=CPC(C)CCS>>CC1CCSCCP1  57.4 ± 0.6  -15.5 ± 0.6
C=CPC(C)CCS>>C/C=P/C(C)CCS  59.6 ± 0.6  -2.4 ± 0.6
C=CPC(C)CCS>>C=CPC(C)C.C=S  87.6 ± 2.1  26.8 ± 0.6
NN1C=C=C(S)N(N)C1(F)Cl>>NN1C=CC(=S)N(N)C1(F)Cl  11.1 ± 0.8  -57.5 ± 0.8
NN1C=C=C(S)N(N)C1(F)Cl>>NN1[C@H]2C=C(S)N(N2)[C@@]1(F)Cl  70.0 ± 0.8  -20.3 ± 0.8
CC(C)(Cl)C(=O)BO>>CC1(C)OC1(Cl)BO  41.5 ± 0.6  15.8 ± 0.6
CC(C)(Cl)C(=O)BO>>CC(C)=C=O.OBCl  41.6 ± 0.6  -0.9 ± 0.6
CC(C)(Cl)C(=O)BO>>CC(C)(Cl)C1(O)BO1  44.2 ± 0.6  27.7 ± 0.6
CC(C)(Cl)C(=O)BO>>BO.C=C(C)Cl.[C-]#[O+]  65.4 ± 0.6  35.1 ± 0.6
NC1=C(F)C(N)OC1>>N/C(C[O-])=C(\F)C=[NH2+]  40.5 ± 0.6  31.9 ± 0.6
NC1=C(F)C(N)OC1>>N=C/C(F)=C(/N)CO  60.5 ± 0.6  3.2 ± 0.6
NC1=C(F)C(N)OC1>>N.Nc1cocc1F  64.2 ± 0.7  8.3 ± 0.6
NC1=C(F)C(N)OC1>>N.N=C1COC=C1F  72.3 ± 0.6  17.0 ± 0.6
NC1=C(F)C(N)OC1>>NC1(N)COC=C1F  72.7 ± 0.6  7.0 ± 0.6
NC1=C(F)C(N)OC1>>C=C(N)C(N)(F)C=O  73.6 ± 2.1  -6.5 ± 0.6
NC1=C(F)C(N)OC1>>N=COC/C(N)=C/F  80.1 ± 0.6  3.9 ± 0.6
C=C(C)[C@H](O)[C@H]1CO1>>C=C(C)C(O)C(C)=O  63.5 ± 2.0  -29.9 ± 0.3
C=C(C)[C@H](O)[C@H]1CO1>>C=CC.O=CC1CO1  88.6 ± 0.3  18.2 ± 0.3
CCCC(S)/C=C(/C)O>>CCC/C=C\C(C)=O.S  34.7 ± 0.7  12.0 ± 0.6
CCCC(S)/C=C(/C)O>>CCCC(S)CC(C)=O  40.5 ± 0.6  -8.8 ± 0.7
CCCC(S)/C=C(/C)O>>C=CC.CC(O)/C=C/S  67.5 ± 0.6  31.8 ± 0.6
CCCC(S)/C=C(/C)O>>C/C(O)=C/C=S.CCC  72.7 ± 0.6  8.3 ± 0.6
NC#CNCS>>NC1[C]NCS1  22.5 ± 0.5  -7.3 ± 0.4
NC#CNCS>>NC#C[NH2+]C[S-]  39.2 ± 0.4  32.6 ± 0.4
NC#CNCS>>N=C[C]NCS  72.8 ± 0.4  8.5 ± 0.4
ClC1CCC2=C1C2>>C1=C2CC2=CC1.Cl  42.3 ± 0.5  22.2 ± 0.5
ClC1CCC2=C1C2>>ClC12CCC=C1C2  47.4 ± 0.5  -9.3 ± 0.5
ClC1CCC2=C1C2>>C1=CC2=C(C1)C2.Cl  48.2 ± 0.5  18.3 ± 0.5
ClC1CCC2=C1C2>>C1=C2C=C2CC1.Cl  52.2 ± 0.5  29.8 ± 0.5
ClC1CCC2=C1C2>>C=C1C=CCC1Cl  58.2 ± 0.5  -57.6 ± 0.5